Isomers, calculated energies in kJ/mol (electronic energies, gas phase; best shapes found; ±3 kJ/mol)

isomer,energy
CC1(C)NOC(=O)O1,0
C=C(C)OC(=O)ON,91
C=C1CC(O)(ON)O1,180

isomer,energy
C[C@@]12CC[C@@H](C1)O[SiH2]C2,0
C[C@@H]1C[C@@H]2CC[C@H]1[SiH2]O2,20
CC1(C[SiH2]O)CC=CC1,29
CC1(C[SiH2]O)C=CCC1,31
C=C1C[SiH2]OC(CC)C1,50
C=C1CCC(O[SiH2]C)C1,67
CC1(C[SiH]=O)CCCC1,79